Calculated start, saddle point and product (gas phase, electronic energies; machine-learned potential, ±0.03 eV)

CC1=C2C(C)CBC(=N)N12 → C/C(N=C=N)=C1/BCC1C

21
reactant, positions in Å
C 1.57 -1.53 -1.88
C 0.43 -0.94 -1.17
C -0.40 -0.07 -0.73
C -0.97 1.17 -0.17
C -0.39 2.43 -0.78
C -0.74 1.09 1.36
B -0.61 -0.34 2.00
C -0.26 -1.58 1.09
N 0.38 -2.63 1.48
N -0.67 -1.48 -0.27
H 1.21 -2.29 -2.58
H 2.22 -2.03 -1.16
H 2.13 -0.77 -2.41
H -2.05 1.13 -0.35
H 0.69 2.46 -0.64
H -0.60 2.48 -1.85
H -0.82 3.31 -0.31
H -1.44 1.73 1.90
H 0.25 1.51 1.58
H -0.64 -0.47 3.18
H 0.53 -2.57 2.49

21
transition state, 0.83 eV above the reactant
C 1.46 -1.60 -2.02
C 0.52 -1.06 -1.01
C 0.10 0.06 -0.47
C -0.78 1.20 -0.11
C -0.12 2.52 -0.49
C -0.94 1.00 1.42
B 0.14 -0.19 1.52
C -0.39 -1.64 1.12
N -0.95 -2.55 1.81
N -0.42 -1.78 -0.29
H 0.91 -2.26 -2.68
H 2.23 -2.19 -1.52
H 1.93 -0.80 -2.59
H -1.72 1.09 -0.66
H 0.84 2.63 0.02
H 0.05 2.60 -1.56
H -0.76 3.34 -0.17
H -1.96 0.70 1.68
H -0.69 1.91 1.97
H 1.21 -0.02 2.01
H -0.84 -2.35 2.80

21
product, -1.61 eV relative to the reactant
C 0.10 -1.04 -2.11
C 0.08 -1.12 -0.62
C -0.08 -0.07 0.21
C -0.34 1.41 -0.10
C 0.86 2.17 -0.65
C -0.62 1.70 1.41
B -0.20 0.20 1.72
C -0.15 -2.88 0.90
N -0.68 -3.50 1.81
N 0.30 -2.42 -0.14
H -0.66 -1.70 -2.53
H 1.06 -1.37 -2.49
H -0.09 -0.02 -2.45
H -1.22 1.58 -0.74
H 1.72 2.02 -0.00
H 1.13 1.83 -1.65
H 0.65 3.24 -0.70
H -1.67 1.90 1.63
H -0.03 2.51 1.84
H -0.02 -0.44 2.71
H -0.32 -3.39 2.74

Changing bonds at start, saddle and product (Å; atoms numbered as listed): C3–N10 1.51, 1.92, 2.41; B7–C8 1.58, 1.60, 3.18; C3–B7 2.75, 2.00, 1.54